Computed reactant, transition state and product (electronic energies, gas phase; ±0.6 kcal/mol)

CNCCC(=O)C(C)=O → C=C(O)C(C)=O.C=NC

20
reactant, positions in Å
C -0.573 -2.388 1.449
N -0.545 -1.945 0.063
C 0.709 -1.347 -0.343
C 1.142 -0.068 0.419
C 0.119 1.002 0.211
O -0.862 1.140 0.914
C 0.276 1.900 -1.028
C -0.740 2.988 -1.196
O 1.181 1.689 -1.804
H -0.454 -1.583 2.182
H 0.223 -3.115 1.603
H -1.522 -2.885 1.644
H -1.311 -1.305 -0.103
H 1.495 -2.091 -0.210
H 0.660 -1.119 -1.408
H 2.107 0.253 0.033
H 1.217 -0.271 1.486
H -0.564 3.506 -2.133
H -1.743 2.568 -1.165
H -0.670 3.683 -0.360

20
transition state, 37.5 kcal/mol above the reactant
C -0.778 -2.312 1.564
N -0.727 -1.605 0.294
C 0.348 -1.651 -0.423
C 1.499 0.368 0.595
C 0.353 0.959 0.140
O -0.830 0.786 0.651
C 0.416 1.738 -1.159
C -0.648 2.777 -1.361
O 1.273 1.505 -1.990
H -0.898 -1.581 2.360
H 0.135 -2.883 1.729
H -1.633 -2.983 1.571
H -1.106 -0.533 0.362
H 1.143 -2.349 -0.186
H 0.387 -1.116 -1.360
H 2.430 0.535 0.076
H 1.509 -0.127 1.556
H -0.555 3.210 -2.351
H -1.629 2.330 -1.216
H -0.544 3.550 -0.599

20
product, 16.2 kcal/mol relative to the reactant
C -0.705 -2.385 2.340
N -0.317 -1.800 1.070
C 0.121 -2.578 0.170
C 1.767 0.836 -0.023
C 0.570 1.238 -0.467
O -0.629 0.709 -0.129
C 0.453 2.377 -1.438
C -0.936 2.774 -1.852
O 1.442 2.937 -1.862
H -0.072 -1.973 3.124
H -0.623 -3.474 2.342
H -1.731 -2.096 2.560
H -0.500 -0.093 0.420
H 0.212 -3.654 0.317
H 0.420 -2.160 -0.785
H 2.644 1.350 -0.382
H 1.867 0.026 0.682
H -0.874 3.582 -2.574
H -1.458 1.918 -2.277
H -1.508 3.082 -0.978

Changing bonds at start, saddle and product (Å; atoms numbered as listed): N2-H13 1.01, 1.14, 1.84; C3-C4 1.55, 2.54, 3.79; O6-H13 2.68, 1.38, 0.98